Calculated reactions (electronic energies, gas phase; relative to separate molecules; machine-learned potential)

**C/C=C(/O)N=S.CCC(Cl)=C=O**

| product | barrier (kcal/mol) |
|---|---|
| C\C=C(O)/N=[S+]\C([O-])=C(/Cl)CC | 9.8 ± 2.2 |
| CC[C@]1(Cl)SN=C(O)[C@H](C)C1=O | 17.0 ± 2.2 |

---

**NOC(F)C=O.ONC1CCO1**

| product | barrier (kcal/mol) |
|---|---|
| NO[C@H](F)[C@H](O)ON[C@H]1CCO1 | 30.9 ± 0.9 |